Easiest reactions found, calculated (gas phase, electronic energies; products apart; closed-shell steps only; machine-learned potential)

product, barrier, reaction energy (kcal/mol)

From CCOC(=O)C(=S)Br
C=C.O=C(O)C(=S)Br	52 ± 1	+20 ± 1
CCOC(=S)C(=O)Br	64 ± 1	+1 ± 1
CC=O.[OH+]=C=C([S-])Br	95 ± 1	+71 ± 1

* * *

From CC1CN(CF)CS1
C=CCN(CF)CS	70 ± 1	+20 ± 1
C/C=C/N(CF)CS	77 ± 1	+15 ± 1
[CH2-][S+]1C(C)CN1CF	79 ± 2	+58 ± 1
CC1C=NCS1.CF	87 ± 2	+16 ± 1
C=NCSC(C)CF	90 ± 1	+18 ± 1
FCN1CCCSC1	92 ± 1	+3 ± 1
C=NCC(C)SCF	93 ± 1	+16 ± 1

* * *

From C/C=C(N)/C=C(/Cl)C(=O)S
CCC(=[NH2+])/C=C(/Cl)C(=O)[S-]	26 ± 1	+6 ± 1
CC1OC(S)=C(Cl)C=C1N	27 ± 1	+3 ± 1
C/C=C(N)/C=C(/Cl)C(O)=S	32 ± 1	+6 ± 1
C[C@@H]1C(N)=C[C@]2(Cl)O[C@]12S	33 ± 1	+11 ± 1
C/C=C(N)/C=C\Cl.O=C=S	49 ± 2	-7 ± 1
C[C@@H](S)[C@@]1(N)C=C(Cl)C1=O	68 ± 1	+12 ± 1

* * *

From NC1(Cl)C=C[C]N1C=O
N/C(Cl)=C\C=C=NC=O	30 ± 1	-12 ± 1
O=C[NH+]1[C-]=CC2NC21Cl	83 ± 1	+53 ± 1
C=C[C]N(C=O)C(=N)Cl	109 ± 2	+21 ± 1